Calculated reactions, lowest barriers found (electronic energies, gas phase; reactants and products apart; closed-shell steps only)

# C[C@H]1N=N[SiH2][C@@H]2C[C@H]12
  CC(=[N+]=[N-])[C@H]1C[C@H]1[SiH3]   Ea = 212 ± 2 kJ/mol, ΔE 77 ± 2 kJ/mol
  C=C[C@H]1C[C@H]1[SiH2]N=N   Ea = 217 ± 3 kJ/mol, ΔE 66 ± 2 kJ/mol
  C[C@H]1N=[NH+][SiH-][C@@H]2C[C@H]12   Ea = 241 ± 2 kJ/mol, ΔE 48 ± 2 kJ/mol

# FC[C@H]1OC[C@]1(S)CBr
  FC[C@@H]1C[C@@](S)(Br)CO1   Ea = 245 ± 3 kJ/mol, ΔE -72 ± 3 kJ/mol
  C=C(S)CBr.O=CCF   Ea = 276 ± 3 kJ/mol, ΔE 29 ± 3 kJ/mol
  C=O.FC/C=C(\S)CBr   Ea = 284 ± 3 kJ/mol, ΔE 43 ± 3 kJ/mol
  F[C@H]1COC[C@]1(S)CBr   Ea = 288 ± 3 kJ/mol, ΔE -63 ± 3 kJ/mol
  C=C1OCC1(S)CBr.F   Ea = 290 ± 3 kJ/mol, ΔE 33 ± 3 kJ/mol
  OCC(S)(/C=C/F)CBr   Ea = 296 ± 3 kJ/mol, ΔE -31 ± 3 kJ/mol
  FCC1OC=C1CBr.S   Ea = 313 ± 9 kJ/mol, ΔE 97 ± 3 kJ/mol

# C=NC(O)O.O=C=C(F)NCl
  N=C(F)C(=O)N(CCl)C(O)O   Ea = -6 ± 3 kJ/mol, ΔE -352 ± 3 kJ/mol
  C=NC(O)O.Cl.O=C1N=C1F   Ea = 36 ± 3 kJ/mol, ΔE -35 ± 3 kJ/mol
  C=N[C@H](O)OC(=O)[C@H](F)NCl   Ea = 122 ± 3 kJ/mol, ΔE -212 ± 3 kJ/mol

# C[C@H]1N(C)[C@@]1(C)C(=O)F
  C/C=[N+](C)\C(C)=C(/[O-])F   Ea = 174 ± 3 kJ/mol, ΔE 33 ± 3 kJ/mol
  C=NC(C)/C(C)=C(\O)F   Ea = 177 ± 3 kJ/mol, ΔE 15 ± 3 kJ/mol
  C=C(C(=O)F)C(C)NC   Ea = 271 ± 3 kJ/mol, ΔE -43 ± 3 kJ/mol
  C=CC(C)(NC)C(=O)F   Ea = 296 ± 3 kJ/mol, ΔE -26 ± 3 kJ/mol
  C[C@H]1N(C)[C@@]1(C)F.[C-]#[O+]   Ea = 323 ± 3 kJ/mol, ΔE 58 ± 3 kJ/mol